Hydrogen transfer between molecules: 12 computed examples (gas phase, electronic energies; relative to the pair in contact; products in contact; from a machine-learned potential, ±0.7 kcal/mol)

barrier, reaction energy in kcal/mol
CN(C)CC(N)=O.[NH4+] → C[NH+](C)CC(N)=O.N: 0.4, -3.9
CC(=O)NC(F)F.CC(=O)[O-] → C/C([O-])=N/C(F)F.CC(=O)O: 1.4, 0.3
CC(=O)NF.[C-]#N → C#N.C/C([O-])=N/F: 1.6, -3.2
CC(=O)NNC(C)=O.[C-]#N → C#N.CC(=O)N/N=C(/C)[O-]: 2.3, -4.9
C[S-].N#Cc1ccc(CC(N)=O)cc1 → CS.N#Cc1ccc(CC(=N)[O-])cc1: 7.7, 3.3
CC(=O)[O-].N#CCCC(N)=O → CC(=O)O.N#CCCC(=N)[O-]: 12.3, 9.5
CC(=O)N[SiH3].O=[N+]=O → CC(=O)[NH+]=[SiH2].O=[NH+][O-]: 14.3, -7.6
CC(=O)N[N+](=O)[O-].[Cl-] → CC(=O)N=[N+]([O-])[O-].Cl: 15.7, 13.9
CC(=O)NNC(C)=O.[C-]#N → C#N.C=C([O-])NNC(C)=O: 26.2, 16.1
CC(=O)NOC(F)(F)F.[C-]#N → C#N.C=C([O-])NOC(F)(F)F: 28.5, 18.4
CC(=O)NF.[C-]#N → C#N.C=C([O-])NF: 29.2, 19.0
CC(N)=O.O=P([O-])(O)O → C=C(N)[O-].O=P(O)(O)O: 37.3, 21.9